Lowest calculated barriers found (gas phase, no zero-point energy; products apart; closed-shell steps only)

reaction, barrier, reaction energy (kcal/mol)
O=CC/C=C1/C=CC1 >> O[C@@H]1C[C@@H]1C1=CC=C1  62.6 ± 0.3  51.9 ± 0.3
O=CC/C=C1/C=CC1 >> C1=CC2(C=CC2)OC1  64.9 ± 2.0  0.4 ± 0.3
O=CC/C=C1/C=CC1 >> O/C=C/C=C1/C=CC1  65.7 ± 0.3  3.2 ± 0.3
O=CC/C=C1/C=CC1 >> C=CC1=CC(C=O)C1  77.4 ± 0.3  -4.5 ± 0.3
O=CC/C=C1/C=CC1 >> C=CC1=CCC1.[C-]#[O+]  82.4 ± 2.0  -3.1 ± 0.3
O=CC/C=C1/C=CC1 >> O=CCCC1=CC=C1  88.1 ± 0.3  34.8 ± 0.3
CP(C)c1ccnc(O)c1 >> CP(C)c1cc[nH]c(=O)c1  37.6 ± 0.7  0.0 ± 0.7
CP(C)c1ccnc(O)c1 >> CP(C)C1=CC=NC(=O)C1  72.7 ± 0.7  22.5 ± 0.7
CP(C)c1ccnc(O)c1 >> CP(C)C1=C=CN=C(O)C1  114.3 ± 0.7  69.4 ± 0.7